Computed reactions, easiest found (electronic energies, gas phase; machine-learned potential, ±0.5 kcal/mol)

reactant: CSC1=C(Cl)CN1
product: C=C(Cl)C(=N)SC
barrier: 27.8 kcal/mol
reaction energy: -22.8 kcal/mol

reactant: CSC1=C(Cl)CN1
product: CSC1=[NH+][CH-]C1Cl
barrier: 57.5 kcal/mol
reaction energy: 31.9 kcal/mol

reactant: CSC1=C(Cl)CN1
product: CS/C(Cl)=C1/CN1
barrier: 77.1 kcal/mol
reaction energy: 10.7 kcal/mol